Calculated relative energies of isomers, kJ/mol (electronic energies, gas phase; best shapes found; from a machine-learned potential, ±3 kJ/mol)

isomer,energy
C/C(C=N)=C(\Br)C(=N)CN,0
CC(=C=N)/C(Br)=C(\N)CN,31
CC1=C(N)C1(Br)/C(N)=C/N,83
CC1(/C(Br)=C(\N)CN)C=N1,97

isomer,energy
CCC(CC)CCOC=O,0
CCC1(CC)CCOC1O,13
CCC(C=O)(CC)CCO,56

isomer,energy
C[C@H]1OC[C@H](Br)[C@H](C#N)O1,0
C[C@H]1OCC[C@@](Br)(C#N)O1,2
C=C[C@@](Br)(C#N)O[C@@H](C)O,60
C=COC(Br)(C#N)CCO,104
C[C@H]1OC[C@H]2C(=N)[C@@]2(Br)O1,170

isomer,energy
N=N/C=C\[C@H](N)[C@H]1CS1,0
NN=C=C[C@H](N)[C@H]1CS1,27
C=C(S)C(N)C=C=NN,38